Calculated reactions, lowest barriers found (gas phase, no zero-point energy; reactants and products apart; machine-learned potential)

Start: C=COCCP.O[C@]1(Cl)C[C@H]1Cl

| product | barrier (kJ/mol) | reaction energy (kJ/mol) | kind |
|---|---|---|---|
| C[C@H](OCCP)O[C@]1(Cl)C[C@H]1Cl | 155 ± 4 | -87 ± 4 | addition |
| PCCOCCO[C@]1(Cl)C[C@H]1Cl | 251 ± 4 | -50 ± 4 | addition |

Start: C=CC/C(=C/C)SCO

| product | barrier (kJ/mol) | reaction energy (kJ/mol) | kind |
|---|---|---|---|
| C=CCC(=S)CC.C=O | 152 ± 3 | 71 ± 3 | loss of formaldehyde |
| C=CC/C(S)=C/C.C=O | 223 ± 3 | 80 ± 3 | loss of formaldehyde |
| C=CCC(=S)C(C)CO | 254 ± 3 | -17 ± 3 | [1,3] shift of a group |
| C=CCC(=S)C=C.CO | 282 ± 9 | 94 ± 3 | loss of methanol |
| C=CC=C=CC.OCS | 358 ± 3 | 136 ± 3 |  |
| CC1=C(SCO)CCC1 | 430 ± 3 | -86 ± 3 |  |

Start: CC1CCOC(Cl)=C1Cl

| product | barrier (kJ/mol) | reaction energy (kJ/mol) | kind |
|---|---|---|---|
| C/C=C(\Cl)C(=O)Cl.C=C | 189 ± 3 | 81 ± 3 | retro-[4+2] cycloaddition |
| C[C@H]1CC[C@@]1(Cl)C(=O)Cl | 243 ± 9 | -14 ± 3 | [1,3] shift of a group |
| C=C[C@H](C)[C@@H](Cl)C(=O)Cl | 262 ± 3 | -13 ± 3 |  |
| C=C[C@H](C)[C@H](Cl)C(=O)Cl | 269 ± 3 | -12 ± 3 |  |
| C=COC(Cl)/C(Cl)=C/C | 376 ± 3 | 80 ± 3 |  |
| CC1=C=C(Cl)OCC1.Cl | 406 ± 3 | 225 ± 3 | loss of hydrogen chloride |
| CC(CC=O)/C(Cl)=C/Cl | 461 ± 3 | 14 ± 3 |  |